Computed reactions, easiest found (gas phase, no zero-point energy; reactants and products apart; from a machine-learned potential, ±0.5 kcal/mol)

Start: C=CC(=C)C#N
→ N#CC1=CCC1: ΔE 9.2 kcal/mol, Ea = 44.9 kcal/mol  (ring closure (ring of 4))
→ [C-]#[N+]C(=C)C=C: ΔE 21.6 kcal/mol, Ea = 59.1 kcal/mol  ([1,2] shift of a group)
→ C=C1[C]NC=C1: ΔE 35.2 kcal/mol, Ea = 92.2 kcal/mol
→ C=C1C=CC1=N: ΔE 26.0 kcal/mol, Ea = 106.7 kcal/mol

Start: C=CC(=C)c1cccs1
→ C1=C(c2cccs2)CC1: ΔE 6.5 kcal/mol, Ea = 41.7 kcal/mol  (ring closure (ring of 4))

Start: C=CNCS.O=NO
→ CC(NCS)ON=O: ΔE -18.4 kcal/mol, Ea = 17.6 kcal/mol  (addition)
→ C=CN(CS)N=O.O: ΔE -15.2 kcal/mol, Ea = 25.7 kcal/mol
→ O=NCC(O)NCS: ΔE -19.3 kcal/mol, Ea = 33.4 kcal/mol
→ O=NC(CO)NCS: ΔE -18.7 kcal/mol, Ea = 43.5 kcal/mol

Start: C=C(/C=C\C)c1ccc(OC)cc1
→ C/C=C\C1=C2C=CC(OC)=CC2C1: ΔE 37.2 kcal/mol, Ea = 54.5 kcal/mol  (ring closure (ring of 4))

Start: C=C/C=C\CF
→ C/C=C\C=C\F: ΔE -2.9 kcal/mol, Ea = 36.4 kcal/mol  ([1,5] hydrogen shift)
→ FCC1C=CC1: ΔE 9.0 kcal/mol, Ea = 44.9 kcal/mol  (ring closure (ring of 4))
→ C1=CCC=C1.F: ΔE -8.5 kcal/mol, Ea = 68.1 kcal/mol  (loss of hydrogen fluoride)
→ FC1C=CCC1: ΔE -18.5 kcal/mol, Ea = 71.6 kcal/mol
→ C=C=CC=C.F: ΔE 21.6 kcal/mol, Ea = 76.1 kcal/mol  (loss of hydrogen fluoride)

Start: C[Si@H]1CO[C@@](C)(NO)O1
→ C/C(=N\O)OC[SiH](C)O: ΔE -4.4 kcal/mol, Ea = 39.6 kcal/mol
→ C/C(=N\O)O[SiH](C)CO: ΔE -1.0 kcal/mol, Ea = 51.5 kcal/mol
→ C/C(=N/O)O[SiH](C)CO: ΔE 0.5 kcal/mol, Ea = 52.2 kcal/mol